Calculated reactions, lowest barriers found (electronic energies, gas phase; relative to the pair in contact; products in contact; ±0.5 kcal/mol)

reaction, barrier, reaction energy (kcal/mol)
C[S-].NCC(=O)F -> CSC([O-])(F)CN | 3 | -6
C[S-].NCC(=O)F -> CS.N/C=C(/[O-])F | 13 | 12
C[S-].NCC(=O)F -> CS.[O-]C1(F)CN1 | 33 | 30
NCC(=O)F.[NH4+] -> N.[NH3+]CC(=O)F | 4 | 3
NCC(=O)F.[NH4+] -> N.[NH2+]=CC(O)F | 44 | 21
CCC(=O)F.C[S-] -> C/C=C(\[O-])F.CS | 11 | 9
CCC(=O)F.C[S-] -> CCSC.[C-]#[O+].[F-] | 50 | 12
N#CCCC(=O)F.[CH2-]C#N -> CC#N.N#C[CH-]CC(=O)F | 12 | -1
N#CCCC(=O)F.[CH2-]C#N -> N#CCC1=NC([O-])(F)CC1 | 15 | -10
N#CCCC(=O)F.[CH2-]C#N -> N#CCCCC(=O)F.[C-]#N | 39 | -14
N#CCCC(=O)F.[CH2-]C#N -> N#CC/N=[C-]\CCC(=O)F | 42 | 26
N#CCCC(=O)F.[CH2-]C#N -> N#CCC[C-](F)OCC#N | 53 | 37